Computed activation energies (electronic energies, gas phase; relative to separate molecules; closed-shell steps only)

**N#CC(O)(C=O)Cc1ccc(Cl)cc1**
* N#CC(=O)Cc1ccc(Cl)cc1.[C-]#[O+].[H][H], barrier 2.92 ± 0.04 eV
* N#C[C@@]1(C=O)CC2=CC=C(Cl)C[C@@H]2O1, barrier 3.59 ± 0.04 eV
* N#C[C@@]1(O)CC2=C[C@@H]3C(Cl)=C[C@H]2O[C@@H]31, barrier 3.61 ± 0.05 eV
* Cc1ccc(Cl)cc1.N#CC(=O)C=O, barrier 4.15 ± 0.04 eV
* C=O.N#CC(=O)Cc1ccc(Cl)cc1, barrier 4.52 ± 0.04 eV  (loss of formaldehyde)
* N=C1c2cc(Cl)ccc2CC1(O)C=O, barrier 4.87 ± 0.04 eV
**C[C@@]1(CF)CC[C@]1(Br)N=O**
* C/C(=C\F)CC/C(Br)=N\O, barrier 1.46 ± 0.03 eV
* C/C(=C/F)CC/C(Br)=N/O, barrier 1.78 ± 0.03 eV
* Br.CC1(CF)CC=C1N=O, barrier 2.57 ± 0.09 eV  (loss of hydrogen bromide)
* C[C@@]1(F)CC[C@](Br)(N=O)C1, barrier 2.99 ± 0.03 eV
**C1=CCC=C1.C=CC/C=C/C(C)=O**
* C=CC[C@@H]1[C@@H](C(C)=O)[C@H]2C=C[C@@H]1C2, barrier 0.62 ± 0.02 eV  ([4+2] cycloaddition)
* CC(=O)/C=C/C[C@@H]1C[C@@H]2C=C[C@H]1C2, barrier 0.83 ± 0.02 eV  ([4+2] cycloaddition)
* C=CC/C=C/C(=C)OC1C=CCC1, barrier 1.70 ± 0.02 eV  (addition)
**CP(C)/C=C/C(=O)CCl**
* CP(C)C1C=C(CCl)O1, barrier 2.00 ± 0.03 eV  (ring closure (ring of 4))
* CP1CC1/C=C(\O)CCl, barrier 2.45 ± 0.03 eV
* CP(C)/C=C/C(O)=C\Cl, barrier 2.75 ± 0.03 eV  ([1,3] hydrogen shift)
* CP(C)C=C=C(O)CCl, barrier 3.12 ± 0.03 eV  ([1,3] hydrogen shift)
* CP(C)[C@@H]1CC(=O)[C@H]1Cl, barrier 3.28 ± 0.03 eV
**CP(C)/C=C/C(=O)CCC#N**
* CP(C)C1CC(=O)CC=C=N1, barrier 2.78 ± 0.03 eV
* CP(C)C1C=C2CCC(=N1)O2, barrier 3.27 ± 0.03 eV
* CP(C)/C=C/C(=O)C1CC1=N, barrier 4.21 ± 0.09 eV
**CC#C/C=C/C(C)=O.O=[N+]([O-])O**
* CC#C[C@@H]1ON(O)O[C@H]1C(C)=O, barrier 1.40 ± 0.04 eV  ([3+2] cycloaddition)
**N#CCC(O)([SiH3])C#N**
* C=C=N.N#CC(=O)[SiH3], barrier 2.15 ± 0.03 eV
* N#CCC(O)=C=N[SiH3], barrier 2.24 ± 0.03 eV  ([1,3] shift of a group)
* N#C/C=C(/[SiH3])C#N.O, barrier 2.89 ± 0.02 eV  (loss of water)
* N#CCC1([SiH3])OC1=N, barrier 3.64 ± 0.02 eV
* CC#N.N#CC(=O)[SiH3], barrier 4.16 ± 0.02 eV
**CS/C=C/C(C)=O.O=CO**
* CS/C=C/C(C)(O)OC=O, barrier 0.51 ± 0.03 eV  (addition)
* CSC(/C=C(/C)O)OC=O, barrier 0.70 ± 0.03 eV  (addition)
* CSC(CC(C)=O)OC=O, barrier 1.30 ± 0.03 eV  (addition)
* CSCC(OC=O)C(C)=O, barrier 1.80 ± 0.03 eV  (addition)
* CSC=C=C(C)OC(O)O, barrier 2.19 ± 0.03 eV  (addition)